Calculated reaction energies (electronic energies, gas phase; products apart; ±0.6 kcal/mol)

CNC(=O)C(C)(C)C

| product | reaction energy (kcal/mol) |
|---|---|
| C/N=C(/O)C(C)(C)C | 17.9 |
| CC1(C)CC1=O.CN | 61.5 |
| CC(C)C.CN=C=O | 18.5 |
| C=N.CC(C)(C)[C]O | 92.0 |

---

C=C1C(=S)CC1(C)C(O)O

| product | reaction energy (kcal/mol) |
|---|---|
| CC1=C(C)C(=S)C1.O=CO | -1.6 |
| C=C1C(=S)CC1(C)C=O.O | 12.1 |
| C[C@]12CC(S)=C1CO[C@H]2O | 11.7 |
| C[C@]12O[C@@H](O)[C@@]1(C)CC2=S | 9.3 |
| C=C1C(=S)OC(O)C1(C)C | -22.7 |
| C=C[C@]1(C)CC(=S)O[C@@H]1O | -18.5 |
| C=C1C(=S)CC1C.O=CO | 4.6 |

---

NSC1=NC1Cl

| product | reaction energy (kcal/mol) |
|---|---|
| NSC1(Cl)C=N1 | 7.6 |
| [C-]#[N+]C(Cl)SN | -6.8 |
| N=[S+][C-]1NC1Cl | 33.2 |